Computed reactions, easiest found (gas phase, electronic energies; products apart)

reaction, reaction energy, barrier (kcal/mol)
CSC(S)COCP >> CS.PCOCC=S  22.3 ± 0.6  37.7 ± 0.6
CSC(S)COCP >> C=P.CSC(S)CO  10.7 ± 0.6  50.6 ± 0.6
CSC(S)COCP >> CS/C=C/OCP.S  16.8 ± 0.6  65.3 ± 2.1
CSC(S)COCP >> COCP.CSC=S  13.8 ± 0.6  76.0 ± 0.6
NBN1NC=CO/C1=C\N >> N=C\C=[O+]/C(=C\N)/N=[BH-]\N  25.5 ± 2.1  32.4 ± 2.1
NBN1NC=CO/C1=C\N >> N=C[C@@H]1O/C(=N\BN)[C@H]1N  -14.0 ± 0.7  39.5 ± 0.7
NBN1NC=CO/C1=C\N >> C=CNN(BN)C(=O)C=N  -14.5 ± 0.7  64.3 ± 0.7
NBN1NC=CO/C1=C\N >> NBN1N=C[C@@H]2O[C@@]21CN  -6.1 ± 0.7  74.9 ± 2.2